Computed reactions, easiest found (gas phase, electronic energies; products apart; machine-learned potential, ±3 kJ/mol)

{
  "reactant": "N#CC#CC1(N)CC[SiH2]N1",
  "reactions_kj_mol": [
    {
      "product": "N#CC#C[SiH2]CCC(=N)N",
      "barrier": 145,
      "reaction_energy": 19
    },
    {
      "product": "C#CC#N.NC1=N[SiH2]CC1",
      "barrier": 158,
      "reaction_energy": 48
    },
    {
      "product": "N.N#CC#CC1=N[SiH2]CC1",
      "barrier": 223,
      "reaction_energy": 63,
      "type": "loss of ammonia"
    },
    {
      "product": "N#CC#CC(=N)CC[SiH2]N",
      "barrier": 240,
      "reaction_energy": 21
    }
  ]
}